Addition, calculated reaction energy (gas phase, electronic energies; relative to separate molecules; closed-shell steps only; machine-learned potential, ±3 kJ/mol)

(reaction energy; kJ/mol)
C1=CNN1.O/N=C\S | ON(C=S)C1CNN1 | -107
CC(S)/C=C/O.FC1N=CCO1 | C[C@@H](S)[C@@H](C=O)[C@H]1CO[C@H](F)N1 | -104
C=C(O)C1NN1.N=NC(=S)C=O | N=NC(=S)C(O)CC(=O)C1NN1 | -107
ON/C=C/S.SSCC1CO1 | ON[C@@H](CS)SSC[C@@H]1CO1 | -103
C=C1NCP1.FC1=NCNC1 | C[C@@]1([C@]2(F)CNC=N2)NCP1 | -132
N#C/C=N\C=O.O=COC1CN1 | N#CC/N=C\OC(=O)OC1CN1 | -103
N=N/C(Cl)=C/N.O=C(Cl)C1CP1 | N=C[C@@](Cl)(N=N)[C@](O)(Cl)[C@@H]1CP1 | 34
C=C=C(F)Cl.CCSCCO | CCSCCOC/C=C(\F)Cl | -123
C=C=C1CC1F.CC[SiH2]C#N | CC[Si@@H](C#N)C/C=C1\C[C@@H]1F | -188
CC1=C[SiH]1Cl.O=C1SN2NC12 | C=C1[C@@H](O[C@@H]2SN3N[C@H]23)[Si@@H]1Cl | 72